Computed activation energies (electronic energies, gas phase; relative to separate molecules; closed-shell steps only)

**CC(=O)CC(=O)COCF**
- C=C(O)COCF.C=C=O: barrier 252 ± 3 kJ/mol
- C/C(O)=C/C(=O)COCF: barrier 253 ± 3 kJ/mol
- C=C(O)CC(C)=O.O=CF: barrier 257 ± 3 kJ/mol
- CC(=O)/C=C(/O)COCF: barrier 261 ± 3 kJ/mol
- CC1(O)C/C(=C/OCF)O1: barrier 271 ± 3 kJ/mol
- CC(=O)C/C(O)=C\OCF: barrier 305 ± 3 kJ/mol
- C=C(O)CC(=O)COCF: barrier 308 ± 3 kJ/mol
- CC(=O)CC(=O)C=O.CF: barrier 376 ± 3 kJ/mol

* * *

**C=CC(F)(Cl)CC**
- C=C/C(F)=C/C.Cl: barrier 212 ± 2 kJ/mol
- C/C=C(\F)Cl.C=C: barrier 271 ± 2 kJ/mol
- C=C/C(Cl)=C\C.F: barrier 273 ± 2 kJ/mol
- CC[C@@]1(Cl)C[C@H]1F: barrier 293 ± 2 kJ/mol
- C[C@@H]1CC[C@]1(F)Cl: barrier 303 ± 9 kJ/mol
- C=C=C(Cl)CC.F: barrier 308 ± 2 kJ/mol
- C=CC(C)(F)CCl: barrier 312 ± 2 kJ/mol

* * *

**C=C(N)CP.CN1N=C(C(=O)F)S1**
- CN1N=C(C(O)(F)CC(=N)CP)S1: barrier 52 ± 4 kJ/mol
- CN1NC(C/C(N)=C\P)(C(=O)F)S1: barrier 125 ± 4 kJ/mol
- C=C(CP)NC(O)(F)C1=NN(C)S1: barrier 136 ± 4 kJ/mol
- CN1N=C(C(F)OCC(=N)CP)S1: barrier 233 ± 4 kJ/mol
- C=C(N)CPF.CN1N=C(C=O)S1: barrier 245 ± 4 kJ/mol
- C=C(N)CPOC(F)C1=NN(C)S1: barrier 256 ± 4 kJ/mol
- C=C(N)CPC(=O)C1=NN(C)S1.F: barrier 263 ± 4 kJ/mol

* * *

**C1=C2CCNC1CC2**
- C=C1C=CCC1.C=N: barrier 79 ± 2 kJ/mol
- C=NC1CCC(=C)C1: barrier 202 ± 2 kJ/mol
- C1=CC2(CCN1)CC2: barrier 247 ± 9 kJ/mol

* * *

**CN=C=NC(C#N)CN=O**
- CN=C=[N+]=C(C#N)CN[O-]: barrier 177 ± 3 kJ/mol
- CNC#N.N#C/C=C/N=O: barrier 189 ± 3 kJ/mol
- C/N=C1/NC(C#N)C=NO1: barrier 205 ± 3 kJ/mol
- CN=C=NC1(C#N)CN1O: barrier 220 ± 9 kJ/mol
- CN=C=N.N#C/C=C/N=O: barrier 251 ± 3 kJ/mol
- C/N=C1\N=CC(CN=O)=N1: barrier 314 ± 3 kJ/mol

* * *

**CCN1COC1(C)S**
- CC[NH+]1COC1(C)[S-]: barrier 115 ± 2 kJ/mol
- CCNCOC(C)=S: barrier 117 ± 2 kJ/mol
- CCN(CO)C(C)=S: barrier 140 ± 2 kJ/mol
- C=O.CC/N=C(/C)S: barrier 156 ± 2 kJ/mol
- C=C1OCN1CC.S: barrier 159 ± 3 kJ/mol
- C=NCC.CC(=O)S: barrier 160 ± 2 kJ/mol
- C=O.CC/N=C(\C)S: barrier 179 ± 2 kJ/mol

* * *

**C=C(C)C(=C/O)/C=N/O**
- C=C(C)/C(C=O)=C/NO: barrier 50 ± 3 kJ/mol
- CC1=C(/C=N/O)C(O)C1: barrier 177 ± 3 kJ/mol
- CC(C)=C(C=O)/C=N/O: barrier 341 ± 9 kJ/mol

* * *

**CC(N)(F)CS.FN1CCCC1**
- C[C@@](N)(F)CS[C@@H]1CCCN1.F: barrier 226 ± 4 kJ/mol
- C1CCNC1.CC(N)(F)C=[SH+].[F-]: barrier 233 ± 9 kJ/mol

* * *

**CC1(C)CN(O)C=C1CF**
- CC1(C)CN=CC1(O)CF: barrier 193 ± 3 kJ/mol
- CC1(C)C[N+]([O-])=CC1CF: barrier 289 ± 3 kJ/mol
- CC1(C)CN2O[C@@H]2[C@H]1CF: barrier 290 ± 3 kJ/mol
- CC1(C)CN=C=C1CF.O: barrier 335 ± 3 kJ/mol
- CC(C)=C(/C=N\CO)CF: barrier 340 ± 3 kJ/mol
- CC(C)(C)/C(=C\N=O)CF: barrier 455 ± 3 kJ/mol

* * *

**CCC(N)(F)C(C)(C)F**
- CCC(=N)C(C)(C)F.F: barrier 176 ± 3 kJ/mol
- C=C(C)C(N)(F)CC.F: barrier 238 ± 3 kJ/mol
- C/C=C(\F)C(C)(C)F.N: barrier 337 ± 3 kJ/mol
- C/C=C(/N)C(C)(C)F.F: barrier 356 ± 3 kJ/mol
- CC.CC(C)(F)C(=N)F: barrier 451 ± 3 kJ/mol
- CC(C)F.CCC(=N)F: barrier 459 ± 9 kJ/mol

* * *

**O=C1ON2CC12.O=CC1=[PH]2N=C12**
- C1=C2[PH]3=NC23OC2(O1)ON1CC12: barrier -5 ± 4 kJ/mol
- O/C=C1/[PH]2=NC12OC1=C2CN2O1: barrier 22 ± 4 kJ/mol

* * *

**C=C(S)/N=C/SC**
- C=C([S-])/[NH+]=C/SC: barrier 134 ± 2 kJ/mol
- CSC1CC(S)=N1: barrier 148 ± 2 kJ/mol
- CS/C=N/C(C)=S: barrier 233 ± 2 kJ/mol
- C=C(S)N(C)C=S: barrier 257 ± 2 kJ/mol